Addition: 6 computed examples (gas phase, electronic energies; relative to separate molecules; machine-learned potential, ±4 kJ/mol)

(barrier, reaction energy; kJ/mol)
- CC/C=C/NO.F[C@@]12C[C@@H]1C2=S → C/C=C/[C@@H](NO)[C@@]1(S)[C@H]2C[C@]21F: 140, -54
- BC(C)/N=C/F.OC#CCCS → B[C@@H](C)N[C@H](F)C(=C=O)CCS: 27, -202
- C=C(C)NC=N.CC1N/C1=C/Cl → C=C(C)N[C@@H](N)[C@@H](Cl)C1=C(C)N1: 215, 44
- C=C=C/C=N\C.SC1=CPCS1 → C=C(C/C=N\C)C1PCSC1=S: 96, -169
- C=CP(C)C=S.ClCC1=CCC1 → CP(C=S)CCC1(CCl)C=CC1: 145, -109
- Cl[C@@H]1P[C@@H]1Br.N=C1CSCS1 → N[C@@]1(P2[C@H](Br)[C@@H]2Cl)CSCS1: 132, -71